Computed reactant, transition state and product (gas phase, no zero-point energy; ±0.7 kcal/mol)

NC(Cl)/C(O)=C\CCO → [Cl-].[NH2+]=C/C(O)=C\CCO (dissociation)

Start (Å)
N -0.7 2.0 -1.4
C 0.4 1.1 -1.3
Cl 1.7 1.3 -2.7
C 0.1 -0.3 -1.2
O -0.5 -0.8 -2.4
C 0.2 -1.1 -0.1
C 0.6 -0.7 1.2
C -0.6 -0.6 2.2
O -0.3 -0.3 3.5
H -1.3 1.6 -2.2
H -0.5 2.9 -1.5
H 1.0 1.5 -0.4
H 0.1 -0.4 -3.1
H -0.2 -2.1 -0.3
H 1.1 0.3 1.2
H 1.3 -1.4 1.6
H -1.3 0.1 1.8
H -1.1 -1.6 2.2
H 0.3 -1.0 3.8

Saddle point (Å), 15 kcal/mol above the start
N -0.6 2.0 -1.7
C 0.1 1.2 -1.0
Cl 1.6 0.9 -3.4
C -0.1 -0.2 -1.1
O -0.6 -0.6 -2.3
C 0.2 -1.0 -0.1
C 0.6 -0.7 1.3
C -0.6 -0.7 2.3
O -0.1 -0.4 3.6
H -1.0 1.6 -2.6
H -0.4 3.0 -1.7
H 0.6 1.7 -0.2
H 0.1 -0.3 -3.0
H -0.0 -2.1 -0.3
H 1.1 0.3 1.3
H 1.4 -1.4 1.6
H -1.3 0.0 2.0
H -1.0 -1.7 2.3
H 0.4 -1.1 3.9

Product (Å), 4 kcal/mol from the start
N 0.4 2.0 -1.9
C 0.4 1.2 -0.9
Cl -0.3 1.1 -4.5
C 0.1 -0.2 -1.1
O -0.2 -0.8 -2.2
C 0.2 -1.0 0.1
C 0.5 -0.6 1.5
C -0.8 -0.8 2.4
O -0.5 -0.4 3.7
H 0.2 1.7 -3.0
H 0.6 3.0 -1.7
H 0.6 1.5 0.0
H -0.2 -0.2 -3.0
H -0.1 -2.1 -0.1
H 0.8 0.4 1.6
H 1.2 -1.3 1.9
H -1.5 -0.1 2.0
H -1.2 -1.8 2.3
H 0.0 -1.1 4.1

Changing bonds at start, saddle and product (Å; atoms numbered as listed): C2–Cl3 1.88, 2.90, 3.66


C1=NC=NNC1 → C1=NCCN=N1 ([1,5] hydrogen shift)

Start (Å)
C -0.5 0.4 1.1
N -1.1 1.1 0.2
C -0.7 0.9 -1.1
N -0.1 -0.2 -1.5
N 0.3 -1.1 -0.5
C 0.7 -0.4 0.7
H -0.8 0.4 2.1
H -1.0 1.6 -1.8
H 0.9 -1.7 -0.9
H 1.6 0.3 0.6
H 1.0 -1.2 1.5

Saddle point (Å), 49 kcal/mol above the start
C -0.5 -0.0 0.9
N -1.1 0.8 0.1
C -0.5 0.9 -1.1
N 0.2 -0.2 -1.5
N 0.6 -1.0 -0.6
C 0.9 -0.2 0.7
H -1.0 -0.3 1.9
H -0.8 1.6 -1.8
H -0.5 -1.2 0.1
H 1.5 0.7 0.5
H 1.5 -0.9 1.4

Product (Å), 10 kcal/mol from the start
C -0.6 -0.2 0.9
N -1.1 0.8 -0.0
C -0.6 0.8 -1.2
N 0.3 -0.2 -1.7
N 1.0 -0.8 -0.8
C 0.9 -0.4 0.6
H -0.7 0.2 1.9
H -0.9 1.5 -2.0
H -1.1 -1.1 0.8
H 1.5 0.5 0.7
H 1.3 -1.2 1.2

Changing bonds at start, saddle and product (Å; atoms numbered as listed): N5–H9 1.01, 1.39, 2.73; C1–H9 3.25, 1.41, 1.09


CC(=O)[C@H]1S[C@@H]1C → CC(=O)/C=C(/C)S

Start (Å)
C -1.6 -0.8 -1.4
C -1.2 0.5 -1.0
O -1.4 1.5 -1.6
C -0.4 0.7 0.3
S -0.7 -0.5 1.7
C 0.8 -0.2 0.6
C 2.0 0.3 1.2
H -0.9 -1.6 -1.2
H -2.5 -1.1 -0.8
H -1.9 -0.8 -2.4
H -0.2 1.7 0.6
H 0.9 -1.1 -0.1
H 1.8 1.1 1.9
H 2.6 -0.4 1.7
H 2.7 0.7 0.4

Saddle point (Å), 56 kcal/mol above the start
C -1.8 -0.7 -1.3
C -1.0 0.6 -1.2
O -1.3 1.6 -1.9
C 0.1 0.8 -0.3
S -0.4 -1.4 1.6
C 0.6 -0.2 0.7
C 1.8 0.3 1.5
H -1.1 -1.5 -1.3
H -2.5 -0.8 -0.5
H -2.3 -0.7 -2.3
H 0.7 1.7 -0.4
H 0.9 -1.1 0.1
H 1.4 1.0 2.3
H 2.3 -0.5 2.1
H 2.5 0.8 0.9

Product (Å), 4 kcal/mol from the start
C -1.5 -0.8 -1.5
C -0.6 0.5 -1.4
O -0.7 1.2 -2.4
C 0.3 0.7 -0.3
S 0.1 -1.5 1.4
C 0.6 0.1 0.8
C 1.6 0.7 1.8
H -1.0 -1.7 -1.6
H -2.1 -0.9 -0.5
H -2.2 -0.6 -2.3
H 0.7 1.7 -0.4
H -0.6 -1.9 0.3
H 1.1 0.8 2.8
H 2.5 0.1 1.9
H 1.9 1.7 1.5

Changing bonds at start, saddle and product (Å; atoms numbered as listed): C4–S5 1.82, 2.86, 2.83; C6–H12 1.08, 1.13, 2.38; S5–H12 2.44, 2.08, 1.33